Calculated reaction energies (electronic energies, gas phase; closed-shell steps only; from a machine-learned potential, ±0.02 eV)

Start: FCC1=NCCO1
* O=C(CF)N1CC1, ΔE = 0.68 eV
* C/C=N\C(=O)CF, ΔE = 0.03 eV
* F/C=C1/NCCO1, ΔE = 0.75 eV
* FC1=NCCOC1, ΔE = 0.09 eV